Calculated reactions, lowest barriers found (electronic energies, gas phase; products apart; closed-shell steps only; from a machine-learned potential)

Reactions of CC(C)(C)C(=C=O)CC(F)F

| product | reaction energy (kcal/mol) | barrier (kcal/mol) |
|---|---|---|
| CC1(C)CC1(C=O)CC(F)F | 2.8 ± 0.8 | 63.0 ± 2.1 |
| CC(C)(C)C(=C=O)/C=C/F.F | 20.2 ± 0.8 | 67.5 ± 0.8 |
| CC(C)(C)C(=C=O)/C=C\F.F | 18.4 ± 0.8 | 69.1 ± 0.8 |
| CC(C)(C)C(=C=O)C(F)CF | 8.2 ± 0.8 | 85.0 ± 0.8 |
| C=C(F)F.CC(C)(C)C#CO | 58.5 ± 0.8 | 88.6 ± 0.8 |
| C=C(C(=O)C(F)F)C(C)(C)C | 2.4 ± 0.8 | 90.7 ± 0.8 |
| CC(C)(C)C1=C(O)C1C(F)F | 34.6 ± 0.8 | 95.8 ± 0.8 |

---

Reactions of O=C=CCc1ccc(C(F)(F)F)cc1

| product | reaction energy (kcal/mol) | barrier (kcal/mol) |
|---|---|---|
| O=C1CCc2ccc(C(F)(F)F)cc21 | -27.0 ± 1.0 | 55.9 ± 1.0 |
| O=C=C/C=C1\C=CC(C(F)(F)F)=CC1 | 25.5 ± 1.0 | 87.9 ± 1.0 |

---

Reactions of CS(=O)(=O)CC=C=O

| product | reaction energy (kcal/mol) | barrier (kcal/mol) |
|---|---|---|
| C=S1(=O)CCC(=O)O1 | 19.9 ± 0.6 | 56.6 ± 0.6 |
| CS(=O)(O)=CC=C=O | 44.9 ± 0.6 | 61.5 ± 0.6 |
| C=S(=O)(O)CC=C=O | 45.8 ± 0.6 | 63.5 ± 0.6 |
| C=S1(=O)CC=C(O)O1 | 40.5 ± 0.6 | 72.6 ± 0.6 |
| O=C1CCS(=O)(=O)C1 | -18.2 ± 0.6 | 74.0 ± 0.6 |
| CS1(=O)=CCC(=O)O1 | 24.9 ± 0.6 | 76.3 ± 0.6 |

---

Reactions of CC(=C=O)CCO

| product | reaction energy (kcal/mol) | barrier (kcal/mol) |
|---|---|---|
| CC1=C(O)OCC1 | -10.6 ± 0.3 | 41.4 ± 0.3 |
| CC1CCOC1=O | -35.0 ± 0.3 | 46.2 ± 0.3 |
| C[C@]1(C=O)C[C@H]1O | 0.4 ± 0.3 | 50.6 ± 0.3 |
| CC1(C(=O)O)CC1 | -24.8 ± 0.3 | 50.8 ± 2.0 |
| C=CC(C)=C=O.O | 6.6 ± 0.3 | 69.7 ± 0.3 |
| C=C(C=O)CCO | -5.1 ± 0.3 | 71.4 ± 0.3 |

---

Reactions of CC(=O)NC(C)=C=O

| product | reaction energy (kcal/mol) | barrier (kcal/mol) |
|---|---|---|
| Cc1[nH+]c(C)c([O-])o1 | -1.1 ± 0.6 | 0.4 ± 0.6 |
| CC(=C=O)/N=C(\C)O | 11.2 ± 0.6 | 44.4 ± 0.6 |
| C=C1NC(C)OC1=O | -9.6 ± 0.6 | 67.5 ± 0.6 |
| C=C(O)NC(C)=C=O | 26.1 ± 0.6 | 69.6 ± 0.6 |

---

Reactions of Cc1ccc(C(=C=O)CN)cc1

| product | reaction energy (kcal/mol) | barrier (kcal/mol) |
|---|---|---|
| Cc1ccc(/C(C=O)=C\N)cc1 | -13.1 ± 0.8 | 47.5 ± 0.8 |

---

Reactions of CC(=O)C(=C=O)CC(F)(F)F

| product | reaction energy (kcal/mol) | barrier (kcal/mol) |
|---|---|---|
| CC1=C(CC(F)(F)F)C(=O)O1 | 12.6 ± 0.8 | 16.4 ± 0.8 |
| C/C(O)=C1\C(=O)C1C(F)(F)F | 39.0 ± 0.8 | 53.0 ± 0.8 |
| O=C/C(CC(F)(F)F)=C1\CO1 | 36.4 ± 0.8 | 65.8 ± 0.8 |
| C=C(O)C(=C=O)CC(F)(F)F | 17.9 ± 0.8 | 67.9 ± 0.8 |
| CC(=O)C(=C=O)C=C(F)F.F | 30.5 ± 0.8 | 76.9 ± 0.8 |
| O=C1CC(=O)C1CC(F)(F)F | 10.7 ± 0.8 | 84.6 ± 0.8 |

---

Reactions of C=C(C)C(=C=O)CC(C)C

| product | reaction energy (kcal/mol) | barrier (kcal/mol) |
|---|---|---|
| CC1=C(CC(C)C)C(=O)C1 | -2.9 ± 0.4 | 27.0 ± 0.4 |
| C=C1CC1(C=O)CC(C)C | 19.5 ± 0.4 | 60.4 ± 2.0 |
| CC(C)=C1C(=O)C1C(C)C | 25.6 ± 0.4 | 65.8 ± 0.4 |
| CC(C)=C1CC(C)CC1=O | -22.0 ± 0.4 | 78.5 ± 0.4 |
| C=C=C.CC(C)CC#CO | 71.5 ± 0.4 | 89.6 ± 0.4 |